Calculated reactions, lowest barriers found (gas phase, electronic energies; products apart; machine-learned potential, ±0.5 kcal/mol)

reaction, barrier, reaction energy (kcal/mol)
C/C(C#N)=C(/N)Br -> Br.CC(=C=N)C#N | 47.2 | 28.1
C/C(C#N)=C(/N)Br -> CC(=C=N)C(=N)Br | 50.2 | 19.0